Computed reactions, easiest found (gas phase, no zero-point energy; machine-learned potential)

reactant: FC(F)(F)/C=C/C=C\C=C\OC(F)(F)F
product: FC(F)(F)O[C@@H]1C=CC=C[C@@H]1C(F)(F)F
barrier: 29 ± 1 kcal/mol
reaction energy: -16 ± 1 kcal/mol

reactant: FC(F)(F)/C=C/C=C\C=C\OC(F)(F)F
product: FC(F)(F)O[C@@H]1C=CC=C[C@H]1C(F)(F)F
barrier: 53 ± 2 kcal/mol
reaction energy: -17 ± 1 kcal/mol

---

reactant: N#CC/C=C/C=C\C=C\F
product: N#CC[C@@H]1C=CC=C[C@@H]1F
barrier: 29 ± 1 kcal/mol
reaction energy: -18 ± 1 kcal/mol

---

reactant: C=C/C=C\C=C\CO
product: OCC1C=CC=CC1
barrier: 31 ± 1 kcal/mol
reaction energy: -16 ± 1 kcal/mol

---

reactant: C=C/C=C\C=C\[SiH3]
product: [SiH3]C1C=CC=CC1
barrier: 32 ± 1 kcal/mol
reaction energy: -15 ± 1 kcal/mol

reactant: C=C/C=C\C=C\[SiH3]
product: C=CC/C=C/C=[SiH2]
barrier: 82 ± 1 kcal/mol
reaction energy: 23 ± 1 kcal/mol

---

reactant: N#C\C=C/C=C\C=C\Br
product: N#C[C@@H]1C=CC=C[C@H]1Br
barrier: 32 ± 1 kcal/mol
reaction energy: -15 ± 1 kcal/mol

---

reactant: OC\C=C/C=C\C=C\C(F)F
product: OC[C@@H]1C=CC=C[C@H]1C(F)F
barrier: 33 ± 1 kcal/mol
reaction energy: -19 ± 1 kcal/mol

reactant: OC\C=C/C=C\C=C\C(F)F
product: OC[C@@H]1C=CC=C[C@@H]1C(F)F
barrier: 52 ± 2 kcal/mol
reaction energy: -19 ± 1 kcal/mol

---

reactant: C=C/C=C\C=C/C1CC1
product: C1=CCC(C2CC2)C=C1
barrier: 32 ± 1 kcal/mol
reaction energy: -18 ± 1 kcal/mol

reactant: C=C/C=C\C=C/C1CC1
product: C=C[C@@H]1C[C@@H]1C=C1CC1
barrier: 70 ± 2 kcal/mol
reaction energy: 21 ± 1 kcal/mol

---

reactant: C#CC\C=C/C=C\C=C\CC
product: C#CC[C@@H]1C=CC=C[C@H]1CC
barrier: 34 ± 1 kcal/mol
reaction energy: -18 ± 1 kcal/mol

reactant: C#CC\C=C/C=C\C=C\CC
product: C#CC[C@@H]1C=CC=C[C@@H]1CC
barrier: 53 ± 2 kcal/mol
reaction energy: -16 ± 1 kcal/mol